Calculated start, saddle point and product (gas phase, electronic energies; machine-learned potential, ±0.6 kcal/mol)

CCO/C(S)=C(\C)N → CC[OH+]/C([S-])=C(\C)N ([1,3] hydrogen shift)

19
reactant, positions in Å
C 1.090 2.802 0.173
C -0.009 1.771 0.131
O 0.509 0.605 -0.507
C -0.427 -0.386 -0.689
S -1.671 -0.117 -1.918
C -0.361 -1.530 0.019
C 0.631 -1.723 1.121
N -1.126 -2.653 -0.279
H 1.954 2.415 0.711
H 0.742 3.701 0.679
H 1.402 3.066 -0.835
H -0.344 1.502 1.138
H -0.874 2.137 -0.429
H -0.913 -0.361 -2.997
H 1.339 -2.505 0.849
H 0.124 -2.043 2.033
H 1.175 -0.808 1.320
H -1.403 -3.182 0.533
H -1.901 -2.467 -0.896

19
transition state, 40 kcal/mol above the reactant
C 0.116 2.907 -0.003
C 0.057 1.498 0.523
O -0.713 0.692 -0.422
C -0.964 -0.681 0.069
S -2.595 -0.563 0.634
C -0.048 -1.636 -0.113
C 1.281 -1.425 -0.763
N -0.355 -2.966 0.218
H 0.603 2.937 -0.974
H 0.682 3.527 0.690
H -0.884 3.328 -0.098
H -0.447 1.422 1.487
H 1.038 1.037 0.591
H -1.848 0.802 -0.158
H 1.389 -0.414 -1.144
H 2.098 -1.622 -0.064
H 1.388 -2.118 -1.598
H 0.400 -3.434 0.695
H -1.209 -3.042 0.753

19
product, 36 kcal/mol relative to the reactant
C 0.093 2.930 0.098
C 0.040 1.499 0.562
O -0.628 0.683 -0.465
C -1.021 -0.741 0.105
S -2.557 -0.662 0.784
C -0.073 -1.657 -0.140
C 1.231 -1.434 -0.832
N -0.340 -2.994 0.211
H 0.592 3.013 -0.865
H 0.649 3.515 0.828
H -0.907 3.356 0.021
H -0.529 1.361 1.479
H 1.021 1.049 0.658
H -1.554 1.005 -0.539
H 1.322 -0.425 -1.225
H 2.069 -1.617 -0.155
H 1.325 -2.133 -1.663
H 0.435 -3.430 0.691
H -1.183 -3.067 0.767

Bond lengths, start to saddle to product (Å; atoms in order): S5-H14 1.34, 1.75, 2.35; O3-H14 3.02, 1.17, 0.98


CC(Cl)(Cl)[C@@H]1N[C@@]12CN2 → C/C(Cl)=C/NC1=NC1.Cl (loss of hydrogen chloride)

17
reactant, positions in Å
C -0.200 -1.672 -1.379
C -0.587 -0.210 -1.352
Cl 0.725 0.758 -2.076
Cl -2.058 0.040 -2.349
C -0.897 0.239 0.055
N -0.689 1.644 0.507
C 0.170 0.591 0.977
C 0.774 0.280 2.261
N 1.583 0.366 0.994
H 0.693 -1.806 -0.771
H -1.017 -2.264 -0.970
H -0.005 -1.993 -2.399
H -1.808 -0.214 0.430
H -0.230 2.156 -0.244
H 0.862 1.093 2.968
H 0.712 -0.714 2.677
H 2.082 1.249 0.962

17
transition state, 58 kcal/mol above the reactant
C -0.261 -1.723 -1.592
C -0.069 -0.321 -1.187
Cl 1.088 0.580 -2.030
Cl -3.298 -0.821 -1.117
C -0.707 0.240 -0.082
N -0.524 1.663 0.301
C 0.346 0.811 0.957
C 0.765 0.455 2.300
N 1.718 0.681 1.150
H 0.610 -2.287 -1.242
H -1.197 -2.085 -1.169
H -0.296 -1.797 -2.677
H -1.621 -0.254 0.252
H -0.050 2.173 -0.443
H 0.682 1.223 3.056
H 0.723 -0.570 2.631
H 2.199 1.573 1.184

17
product, -13 kcal/mol relative to the reactant
C -1.544 -1.242 -2.550
C -0.437 -0.624 -1.770
Cl 1.000 -0.247 -2.669
Cl 3.706 1.626 0.894
C -0.475 -0.345 -0.466
N 0.566 0.230 0.250
C 0.474 0.515 1.554
C -0.304 0.516 2.763
N 1.137 1.010 2.509
H -1.219 -2.180 -3.002
H -2.391 -1.443 -1.896
H -1.868 -0.581 -3.353
H -1.360 -0.569 0.111
H 1.430 0.456 -0.223
H -1.050 1.283 2.929
H -0.402 -0.390 3.347
H 2.848 1.528 1.864

Bond lengths, start to saddle to product (Å; atoms in order): C2-Cl4 1.79, 3.27, 5.41; C5-C7 1.45, 1.59, 2.39; N9-H17 1.01, 1.01, 1.90; Cl4-H17 5.44, 6.42, 1.30